O=CCC(F)F with 8 partners: lowest computed barriers found (gas phase, no zero-point energy; relative to separate molecules; closed-shell steps only; ±0.03 eV)

| partner | products | barrier (eV) | reaction energy (eV) |
|---|---|---|---|
| 2-methoxybutadiene | C=C(OC)C(C)O/C=C/C(F)F | 1.82 | -0.25 |
| hydrogen chloride | OC(Cl)CC(F)F | 1.10 | -0.55 |
| methanol | COC(O)CC(F)F | 1.30 | -0.76 |
| phosphine | OC(P)CC(F)F | 1.93 | -0.52 |
| ethanol | CCOC(O)CC(F)F | 1.31 | -0.71 |
| methyl vinyl ether | COC(C)O/C=C/C(F)F | 1.53 | -0.53 |
| silane | FC(F)CCO[SiH3] | 1.63 | -1.89 |
| trimethylamine | COC(CC(F)F)N(C)C | 2.63 | -0.43 |